Easiest calculated reactions found for COC(=O)CC(=O)OC, by partner (gas phase, electronic energies; reactants and products apart; closed-shell steps only; from a machine-learned potential, ±3 kJ/mol)

- formic acid → COC(=O)CC(O)(OC)OC=O (barrier 60 kJ/mol, reaction energy 10 kJ/mol)
- hydrogen chloride → COC(=O)CC(O)(Cl)OC (barrier 97 kJ/mol, reaction energy 1 kJ/mol)
- phosphaethene → COC(=O)/C=C(/OC)OPC (barrier 109 kJ/mol, reaction energy -57 kJ/mol)
- methylamine → CNC(O)(CC(=O)OC)OC (barrier 129 kJ/mol, reaction energy -10 kJ/mol)
- vinyl alcohol → C=C(O)C(=O)CC(=O)OC.CO (barrier 319 kJ/mol, reaction energy 23 kJ/mol)
- trimethylphosphine → COC(=O)CC(O)(CP(C)C)OC (barrier 342 kJ/mol, reaction energy -1 kJ/mol)